Lowest calculated barriers found (gas phase, electronic energies; reactants and products apart; closed-shell steps only; ±0.5 kcal/mol)

Start: C#CC1CO1.C=COC

| product | barrier (kcal/mol) | reaction energy (kcal/mol) | kind |
|---|---|---|---|
| COCCC=C=C1CO1 | 33 | -13 | addition |
| COC1CC=C=CCO1 | 38 | -35 |  |
| COC(C)C=C=C1CO1 | 40 | -16 | addition |
| COC1C=C=COCC1 | 53 | -33 |  |

Start: CN(O)[Si](C)(C)CN

| product | barrier (kcal/mol) | reaction energy (kcal/mol) | kind |
|---|---|---|---|
| CNO[Si](C)(C)CN | 44 | -12 |  |
| C=N[Si](C)(C)CN.O | 59 | -22 | loss of water |
| C=NO.C[SiH](C)CN | 82 | 32 |  |
| CC[Si](C)(N)N(C)O | 84 | -23 |  |

Start: [BH3-]N(C#[NH+])CBr

| product | barrier (kcal/mol) | reaction energy (kcal/mol) | kind |
|---|---|---|---|
| BN(C=N)CBr | 20 | -43 | [1,3] hydrogen shift |
| CN1[BH2-][NH+]=C1Br | 35 | -37 |  |
| Br.[BH3-][N+](=C)C#N | 41 | 16 | loss of hydrogen bromide |
| [BH3-]/[N+](C=N)=C/Br | 77 | -3 | [1,3] hydrogen shift |
| [BH3-]/[N+](C#N)=C/Br.[H][H] | 82 | 31 | loss of hydrogen |

Start: C#CC(F)(F)F.[SiH4]

| product | barrier (kcal/mol) | reaction energy (kcal/mol) | kind |
|---|---|---|---|
| C=C([SiH3])C(F)(F)F | 41 | -51 | addition |
| FC(F)(F)/C=C/[SiH3] | 50 | -51 | addition |
| FC(F)(F)C#C[SiH3].[H][H] | 68 | -4 |  |

Start: C#CP(C)C.N

| product | barrier (kcal/mol) | reaction energy (kcal/mol) | kind |
|---|---|---|---|
| C.C#CP(C)N | 65 | -5 |  |

Start: C=C1C(=O)C[C@@H](C)[C@@]1(C)N

| product | barrier (kcal/mol) | reaction energy (kcal/mol) | kind |
|---|---|---|---|
| C=C(C)C(C)(N)C(=C)C=O | 89 | 23 |  |
| C=C(C(C)=N)C(=O)CCC | 97 | 13 |  |
| C=CC(=O)CC(C)C(C)=N | 99 | 11 |  |

Start: C#C.CNC

| product | barrier (kcal/mol) | reaction energy (kcal/mol) | kind |
|---|---|---|---|
| [CH-]=C[NH+](C)C | 29 | 23 | addition |
| C#CC.CN | 91 | -12 |  |

Start: C#CNC(C)=O.c1ccncc1

| product | barrier (kcal/mol) | reaction energy (kcal/mol) | kind |
|---|---|---|---|
| CC(=O)N=C=CC1C=CC=CN1 | 28 | 2 | addition |
| CC(=O)N=C=CC1CC=CC=N1 | 48 | 3 | addition |
| CC(=O)N=C=CC1C=CC=NC1 | 50 | 4 | addition |

Start: C=CCSCCCl

| product | barrier (kcal/mol) | reaction energy (kcal/mol) | kind |
|---|---|---|---|
| C=CC.S=CCCl | 42 | 24 | loss of propene |
| C=CCSC=C.Cl | 64 | 19 | loss of hydrogen chloride |
| C[C@@H]1CSC[C@H]1Cl | 88 | -22 |  |

Start: C=C(C)SCN.NSN1CC1

| product | barrier (kcal/mol) | reaction energy (kcal/mol) | kind |
|---|---|---|---|
| CC(CNSN1CC1)SCN | 55 | -15 | addition |

Start: C#CC#N.P

| product | barrier (kcal/mol) | reaction energy (kcal/mol) | kind |
|---|---|---|---|
| C#CC(=N)P | 53 | -7 | addition |
| N=C=C=CP | 63 | -3 | addition |

Start: C#CCl.c1ccncc1

| product | barrier (kcal/mol) | reaction energy (kcal/mol) | kind |
|---|---|---|---|
| ClC1=C[C@@H]2C=C[C@H]1C=N2 | 33 | -21 | [4+2] cycloaddition |
| ClC1=C[C@@H]2C=C[C@H]1N=C2 | 33 | -21 | [4+2] cycloaddition |
| ClC1=CC2C=CN1C=C2 | 47 | 2 | [4+2] cycloaddition |
| ClC1=CN2C=CC1C=C2 | 48 | 2 | [4+2] cycloaddition |
| ClC#CC1C=CNC=C1 | 62 | 5 | addition |